[1,3] hydrogen shift, calculated (gas phase, no zero-point energy; closed-shell steps only; machine-learned potential, ±0.6 kcal/mol)

barrier, reaction energy in kcal/mol
CO/C([O-])=C1/C(=O)OC(=O)C1CC=O>>CO/C([O-])=C1/C(=O)OC(=O)C1/C=C/O  72  13
NC/C(O)=C\Cl>>NCC(=O)CCl  60  -7
CC1CN=C(N)NO1>>CC1CNC(=N)NO1  50  4
CN(C)C(CF)ON>>C[NH+](C)C([CH-]F)ON  69  65
[BH3-]O[N+](=O)/C=C\C(F)F>>[BH3-]O[N+](O)=C=CC(F)F  70  27
CC/C=C/c1cccc(S(C)(=O)=O)c1>>C=S(=O)(O)c1cccc(/C=C/CC)c1  64  48